Isomers, calculated energies in kJ/mol (gas phase, electronic energies; best shapes found; ±2 kJ/mol)

isomer,energy
O=C(Cl)CCC(=O)Br,0
O=C1CCC(Cl)(Br)O1,13
O=C(O)C/C=C(\Cl)Br,48
OC1=CCC(Cl)(Br)O1,113